Calculated reactions, lowest barriers found (gas phase, no zero-point energy; reactants and products apart; closed-shell steps only; ±2 kJ/mol)

Reactions of CCC/C(C)=C(\F)C(N)N
- CCC/C(C)=C(\F)C=N.N: barrier 240 kJ/mol, reaction energy 52 kJ/mol
Reactions of CC1=C(C)C2C[O+]2[BH2-]1
- CC1=CCOBC1C: barrier 43 kJ/mol, reaction energy -241 kJ/mol
- C=C/C(C)=C(/C)BO: barrier 206 kJ/mol, reaction energy -222 kJ/mol
Reactions of FC1=CNCN1.OCCC(O)F
- F.FC1C=NCN1.O=CCCO: barrier 117 kJ/mol, reaction energy -21 kJ/mol
Reactions of CC(C)C(C)(O)CSN
- CC(C)C(C)(O)C=S.N: barrier 258 kJ/mol, reaction energy 36 kJ/mol
- C=C(CSN)C(C)C.O: barrier 291 kJ/mol, reaction energy 65 kJ/mol
- CC(C)=C(C)CSN.O: barrier 296 kJ/mol, reaction energy 60 kJ/mol
- C/C(=C/SN)C(C)C.O: barrier 310 kJ/mol, reaction energy 58 kJ/mol
- C.CC(C)C(=O)CSN: barrier 354 kJ/mol, reaction energy 31 kJ/mol
- CC(=O)CSN.CCC: barrier 354 kJ/mol, reaction energy 50 kJ/mol
- CC(=O)C(C)C.CSN: barrier 355 kJ/mol, reaction energy 45 kJ/mol
Reactions of COC(=S)OCF
- CSC(=O)OCF: barrier 222 kJ/mol, reaction energy -74 kJ/mol
- COC(=O)SCF: barrier 230 kJ/mol, reaction energy -47 kJ/mol
- COCF.O=C=S: barrier 282 kJ/mol, reaction energy -43 kJ/mol
- CO[C]S.O=CF: barrier 342 kJ/mol, reaction energy 208 kJ/mol
- COC=S.O=CF: barrier 358 kJ/mol, reaction energy 31 kJ/mol
- C=O.FCO[C]S: barrier 381 kJ/mol, reaction energy 280 kJ/mol
Reactions of C=C(N)C(C)=C(C)C
- C=C(C)/C(C)=C(\C)N: barrier 149 kJ/mol, reaction energy -3 kJ/mol
- CC1=C(N)CC1(C)C: barrier 173 kJ/mol, reaction energy 12 kJ/mol
- C=C(C)/C(C)=C(/C)N: barrier 261 kJ/mol, reaction energy -4 kJ/mol
- CC(=N)C(C)=C(C)C: barrier 261 kJ/mol, reaction energy -16 kJ/mol
- CC1=C(N)CCC1C: barrier 308 kJ/mol, reaction energy -73 kJ/mol
- [CH-]=C([NH3+])C(C)=C(C)C: barrier 312 kJ/mol, reaction energy 288 kJ/mol